Computed reactant, transition state and product (electronic energies, gas phase; machine-learned potential, ±1.4 kcal/mol)

CCN1OC(C)C1=C=O → CC/N=C1\C(=O)OC1C ([1,3] shift of a group)

18
reactant, positions in Å
C 1.60 0.90 0.78
C 1.51 0.85 -0.73
N 0.42 0.07 -1.31
O 0.43 -1.30 -0.72
C -0.97 -1.18 -0.34
C -1.22 -1.53 1.10
C -0.90 0.27 -0.73
C -1.65 1.33 -0.62
O -2.33 2.28 -0.51
H 1.73 -0.10 1.19
H 0.70 1.34 1.22
H 2.45 1.51 1.08
H 1.38 1.86 -1.15
H 2.42 0.44 -1.16
H -1.59 -1.78 -1.01
H -1.00 -2.59 1.27
H -0.60 -0.93 1.76
H -2.27 -1.35 1.35

18
transition state, 21.2 kcal/mol above the reactant
C 1.99 1.28 0.35
C 1.45 1.03 -1.06
N 0.54 -0.10 -1.13
O 0.39 -1.76 0.20
C -0.94 -1.42 -0.10
C -1.86 -1.67 1.07
C -0.65 0.01 -0.49
C -1.16 1.11 0.10
O -1.66 2.06 0.53
H 2.41 0.36 0.75
H 1.20 1.62 1.02
H 2.76 2.04 0.32
H 0.92 1.92 -1.43
H 2.27 0.82 -1.74
H -1.29 -1.95 -1.00
H -1.82 -2.73 1.33
H -1.54 -1.09 1.93
H -2.89 -1.42 0.82

18
product, -71.3 kcal/mol relative to the reactant
C 2.47 1.35 -0.81
C 0.96 1.49 -0.68
N 0.35 0.16 -0.70
O -1.21 -0.88 2.05
C -0.96 -1.49 0.73
C -2.23 -1.81 -0.01
C -0.23 -0.23 0.34
C -0.55 0.28 1.74
O -0.37 1.23 2.43
H 2.72 0.78 -1.71
H 2.89 0.84 0.05
H 2.93 2.34 -0.88
H 0.70 2.04 0.23
H 0.56 2.03 -1.54
H -0.31 -2.36 0.85
H -2.78 -2.60 0.49
H -2.86 -0.93 -0.08
H -1.97 -2.14 -1.02

Bond lengths, start to saddle to product (Å; atoms in order): N3–O4 1.49, 2.13, 3.33; O4–C8 3.35, 3.26, 1.37